Easiest reactions found, calculated (gas phase, no zero-point energy; reactants and products apart; closed-shell steps only; machine-learned potential)

Cl.O=C1C=C(S)C(=O)O1
* O=C1OC(O)(Cl)C=C1S, barrier 27.9 ± 0.6 kcal/mol, energy change +2.5 ± 0.6 kcal/mol
* O=C1C=C(S)C(O)(Cl)O1, barrier 28.0 ± 0.6 kcal/mol, energy change +3.7 ± 0.6 kcal/mol
* O=C(Cl)/C=C(/S)C(=O)O, barrier 34.0 ± 0.7 kcal/mol, energy change +3.9 ± 0.6 kcal/mol
* O=C(O)/C=C(/S)C(=O)Cl, barrier 37.2 ± 0.6 kcal/mol, energy change +3.9 ± 0.6 kcal/mol
* O=C1CC(S)(Cl)C(=O)O1, barrier 41.6 ± 0.7 kcal/mol, energy change -6.0 ± 0.6 kcal/mol
C=C(CO)/C(Br)=C/CC
* Br.C=C(C#CCC)CO, barrier 63.9 ± 2.1 kcal/mol, energy change +29.1 ± 0.7 kcal/mol
* C=C1[C@H](O)[C@@]1(Br)CCC, barrier 69.2 ± 2.1 kcal/mol, energy change +19.7 ± 0.6 kcal/mol
* C=C/C(Br)=C/CC.C=O, barrier 92.7 ± 0.6 kcal/mol, energy change +18.0 ± 0.6 kcal/mol
Cl.O=C1C=C(C2CCC2)C(=O)O1
* O=C1OC(O)(Cl)C=C1C1CCC1, barrier 24.9 ± 0.8 kcal/mol, energy change +1.8 ± 0.8 kcal/mol
* O=C1C=C(C2CCC2)C(O)(Cl)O1, barrier 27.7 ± 0.8 kcal/mol, energy change +0.9 ± 0.8 kcal/mol
* O=C(O)/C=C(\C(=O)Cl)C1CCC1, barrier 33.3 ± 0.8 kcal/mol, energy change +1.2 ± 0.8 kcal/mol
* O=C1CC(Cl)(C2CCC2)C(=O)O1, barrier 43.8 ± 0.9 kcal/mol, energy change -11.2 ± 0.8 kcal/mol
CSC1(O)OC1=O
* CSC(=O)O.[C-]#[O+], barrier 18.2 ± 0.5 kcal/mol, energy change -37.3 ± 0.5 kcal/mol
* CS.O=C=O.[C-]#[O+], barrier 38.4 ± 0.5 kcal/mol, energy change -40.5 ± 0.5 kcal/mol